Isomers by computed energy, kJ/mol (electronic energies, gas phase; best shapes found; ±2 kJ/mol)

CC1=NC(C)OC1 < C/C=N/CC(C)=O < C/C=N\C(C)C=O < CC/N=C(/C)C=O < C=C(CO)/N=C\C < C=C/N=C(/C)CO < C/C=N\C1(C)CO1
0, 22, 54, 55, 88, 89, 121